C#CCC=C=O with 6 partners: lowest calculated barriers found (electronic energies, gas phase; relative to separate molecules; ±0.6 kcal/mol)

| partner | products | barrier (kcal/mol) | reaction energy (kcal/mol) |
|---|---|---|---|
| 1-methoxybutadiene | C#CC[C@H]1C(=O)CC=C[C@@H]1OC | 21.6 | -44.9 |
| ammonia | C#CC/C=C(/N)O | 23.2 | -17.0 |
| boron trifluoride | [O+]#CC1C/C1=C/[B-](F)(F)F | 25.5 | +22.4 |
| hydrogen fluoride | C#CCCC(=O)F | 29.0 | -33.7 |
| pyridine | C#CC/C=C1\O[C@H]2C=C[C@@H]1C=N2 | 33.1 | +9.3 |
| imidazole | C#CC[C@H]1C(=O)[C@@H]2C=N[C@H]1N2 | 34.6 | -10.0 |